Easiest reactions found, calculated (electronic energies, gas phase; reactants and products apart; closed-shell steps only; machine-learned potential)

reaction, barrier, reaction energy (kcal/mol)
C=C=C(C)SC.CC(N)/N=C/F>>C=C[C@](C)(SC)[C@H](F)/N=C(\C)N  35.5 ± 0.9  -40.8 ± 0.8
C=C=C(C)SC.CC(N)/N=C/F>>C=C[C@](C)(SC)[C@@H](F)/N=C(/C)N  36.3 ± 0.9  -42.8 ± 0.8
C[Si@H](N)C(=O)S[C@@H](Br)CN>>C[Si@H](N)S[C@@H](Br)CN.[C-]#[O+]  31.5 ± 0.7  -10.4 ± 0.7
C[Si@H](N)C(=O)S[C@@H](Br)CN>>C[SiH](N)C(O)=S.N/C=C\Br  58.8 ± 0.7  +20.8 ± 0.7
C=C=C1CC(C)N=C1N>>CC#CCC(C)N=C=N  58.4 ± 0.6  +18.6 ± 0.6
C=C=C1CC(C)N=C1N>>C=C=C(CC=C)C(=N)N  71.6 ± 0.6  +18.3 ± 0.6
C=C=C1CC(C)N=C1N>>C=C1C/C1=C(N)\N=C\C  75.6 ± 0.6  +39.1 ± 0.6
C=C=C1CC(C)N=C1N>>C=C=CCC(C)N=C=N  90.7 ± 0.6  +22.4 ± 0.6
C/N=N/CCN.[C-]#[N+]C(=O)Cl>>C/N=N/CCN[C]/N=C(\O)Cl  28.2 ± 0.8  -6.6 ± 0.8
CNC.COC(=O)CC(=O)O>>C=C(O)OC.CNC.O=C=O  16.8 ± 0.8  +18.2 ± 0.8
CNC.COC(=O)CC(=O)O>>COC(=O)CC(O)(O)N(C)C  32.1 ± 0.8  -4.8 ± 0.8
OC=C=NCO>>C=O.N#CCO  24.4 ± 0.5  -11.0 ± 0.4
OC=C=NCO>>N#CC(O)CO  46.9 ± 2.0  -34.1 ± 0.4
OC=C=NCO>>C=O.N=C=CO  52.3 ± 0.4  +18.1 ± 0.4
C/C(C#COC1=CC1)=C\CN>>C#CCC(=C=O)/C(C)=C/CN  54.8 ± 2.2  -61.1 ± 0.8
C/C(F)=C(\C)C(=S)CCN>>C/C(F)=C(C)/C([S-])=C\C[NH3+]  51.7 ± 0.7  +30.8 ± 0.7
C/C(F)=C(\C)C(=S)CCN>>C=C=C(C)C(=S)CCN.F  74.1 ± 0.7  +23.3 ± 0.7
COC1=C(/C=C/Cl)NCC1>>CC(Cl)/C=C1/NCCC1=O  44.9 ± 2.1  -27.9 ± 0.7
COC1=C(/C=C/Cl)NCC1>>COC1=CCN/C1=C/CCl  81.0 ± 0.7  -7.1 ± 0.7
C1=CCC=C1.CN(C)CC(=O)O>>CN(C)CC(=O)OC1C=CCC1  34.6 ± 0.8  -9.9 ± 0.8
C1=CCC=C1.CN(C)CC(=O)O>>CN(C)CC(O)(O)C1C=CC=C1  41.6 ± 0.8  -2.3 ± 0.8
C1=CCC=C1.CN(C)CC(=O)O>>CN(CC(=O)O)CC1CC=CC1  93.8 ± 1.0  -17.5 ± 0.8
C#[N+][O-].O=C(O)Cc1ccc(F)cc1>>OC1(Cc2ccc(F)cc2)OC=NO1  20.5 ± 1.0  -26.9 ± 1.0
C#[N+][O-].O=C(O)Cc1ccc(F)cc1>>O=C(Cc1ccc(F)cc1)O/N=C\O  39.7 ± 1.0  -28.4 ± 1.0
C#[N+][O-].O=C(O)Cc1ccc(F)cc1>>C#N.O=C(Cc1ccc(F)cc1)OO  69.2 ± 1.0  +10.5 ± 1.0
F[C@]1(Br)CB[C@H]1Cl>>F/C(=C\Cl)CBBr  11.5 ± 0.5  -29.2 ± 0.5
F[C@]1(Br)CB[C@H]1Cl>>C=C(Br)C(Cl)BF  18.6 ± 0.5  -48.0 ± 0.5
F[C@]1(Br)CB[C@H]1Cl>>C=C(Br)C(F)BCl  38.9 ± 0.5  -28.0 ± 0.5
F[C@]1(Br)CB[C@H]1Cl>>B=C(Cl)C(C)(F)Br  46.9 ± 0.5  +20.9 ± 0.5